Hydrogen transfer between molecules: 8 computed examples (gas phase, no zero-point energy; relative to the pair in contact; products in contact; from a machine-learned potential)

(reaction energy, barrier; kcal/mol)
CS/C=C\CCl.[CH2-]C#N → CC#N.[CH2-]S/C=C\CCl: 7.1 ± 0.7, 12.6 ± 0.6
C[Si](C)(C)/C=C/CCl.[C-]#N → C#N.C[Si](C)(C)/C=C/[CH-]Cl: 13.6 ± 0.7, 18.6 ± 0.7
C[O-].ClC/C=C/c1ccncc1 → CO.Cl/C=C\C=C1C=C[N-]C=C1: -11.7 ± 0.8, 6.1 ± 0.8
C=CCCl.C[O-] → C=C[CH-]Cl.CO: -1.4 ± 0.4, 2.3 ± 0.4
ClC/C=C/c1ccccc1.[OH-] → ClC/C=C/c1[c-]cccc1.O: 10.7 ± 0.8, 11.1 ± 0.8
CC(=O)[O-].O=[N+]([O-])/C=C/CCl → CC(=O)O.[O-][N+]([O-])=C/C=C\Cl: 4.2 ± 0.8, 10.5 ± 0.8
C#CC/C=C/CCl.[C-]#N → C#CC/C=C/[CH-]Cl.C#N: 19.9 ± 0.6, 20.7 ± 0.6
CS(=O)(=O)/C=C/CCl.[C-]#N → C#N.C=S(=O)([O-])/C=C/CCl: 19.5 ± 0.7, 21.3 ± 0.7